[4+2] cycloaddition: 10 computed examples (gas phase, electronic energies; relative to separate molecules; machine-learned potential)

reaction energy, barrier in kJ/mol
CC(=O)OCS.Oc1ccccc1>>C[C@@]1(OCS)O[C@]2(O)C=C[C@H]1C=C2  156 ± 4  211 ± 4
C=CC(=O)S.COC(N)=C=O>>COC1(N)OC(S)=CCC1=O  -185 ± 3  50 ± 3
C=CC(=C)OC.COC(=O)CF>>COC1=CCOC(CF)(OC)C1  -40 ± 4  140 ± 4
COCCC(=O)OC.c1ccoc1>>COCC[C@@]1(OC)O[C@@H]2C=C[C@H]1O2  103 ± 2  181 ± 2
C=C(Cl)CNC.C=NC(=O)N=O>>CNCC1(Cl)CN=C(N=O)OC1  -137 ± 9  90 ± 9
C1=CCC=C1.COC(=O)CC(F)F>>CO[C@@]1(CC(F)F)O[C@@H]2C=C[C@H]1C2  26 ± 4  161 ± 4
C#N.CC(=O)OCc1ccccc1>>CC(=O)OC[C@]12C=C[C@H](C=C1)N=C2  100 ± 4  200 ± 4
CC(F)=S.CCOc1ncon1>>CCOC1=N[C@@H]2ON1S[C@]2(C)F  49 ± 4  129 ± 4
CC1=CON1.N#COC1=NOC=N1>>C[C@@]12NO[C@@H]1N1O[C@@H]2N=C1OC#N  -22 ± 4  70 ± 4
C=C/C=C/OC.CCCOC(C)=O>>CCCO[C@@]1(C)OCC=C[C@@H]1OC  -4 ± 2  192 ± 2